Calculated reactions, lowest barriers found (gas phase, no zero-point energy; reactants and products apart; closed-shell steps only)

Reactant: C=CB(CC)CC
Product: C=C.C=CBCC
Barrier: 147 ± 2 kJ/mol
Reaction energy: 139 ± 2 kJ/mol

Reactant: C=CB(CC)CC
Product: C=CCB(C)CC
Barrier: 275 ± 2 kJ/mol
Reaction energy: -6 ± 2 kJ/mol

Reactant: C=CB(CC)CC
Product: C#C.CCBCC
Barrier: 328 ± 2 kJ/mol
Reaction energy: 207 ± 2 kJ/mol

Reactant: C=CB(CC)CC
Product: CCB1CCCC1
Barrier: 356 ± 2 kJ/mol
Reaction energy: -64 ± 2 kJ/mol


Reactant: C[C@@]1(N)C=NO[C@@H]1N
Product: CC(N)(C=N)/C=N\O
Barrier: 236 ± 2 kJ/mol
Reaction energy: 58 ± 2 kJ/mol

Reactant: C[C@@]1(N)C=NO[C@@H]1N
Product: CC(N)(C=N)CN=O
Barrier: 254 ± 2 kJ/mol
Reaction energy: 118 ± 2 kJ/mol

Reactant: C[C@@]1(N)C=NO[C@@H]1N
Product: C/C(N)=C\[N-]OC=[NH2+]
Barrier: 282 ± 2 kJ/mol
Reaction energy: 204 ± 2 kJ/mol

Reactant: C[C@@]1(N)C=NO[C@@H]1N
Product: C[C@@]1(N)[C]NO[C@@H]1N
Barrier: 310 ± 2 kJ/mol
Reaction energy: 144 ± 2 kJ/mol

Reactant: C[C@@]1(N)C=NO[C@@H]1N
Product: C[C@@]12N[C@@H]1NO[C@@H]2N
Barrier: 340 ± 2 kJ/mol
Reaction energy: 101 ± 2 kJ/mol


Reactant: C=C1CC(O)NS1
Product: C=C(CC=O)SN
Barrier: 177 ± 2 kJ/mol
Reaction energy: 30 ± 2 kJ/mol

Reactant: C=C1CC(O)NS1
Product: C=C(C)SNC=O
Barrier: 224 ± 2 kJ/mol
Reaction energy: -25 ± 2 kJ/mol

Reactant: C=C1CC(O)NS1
Product: C=C1CC=NS1.O
Barrier: 235 ± 2 kJ/mol
Reaction energy: 26 ± 2 kJ/mol

Reactant: C=C1CC(O)NS1
Product: C=C(C)S/N=C/O
Barrier: 307 ± 2 kJ/mol
Reaction energy: 18 ± 2 kJ/mol

Reactant: C=C1CC(O)NS1
Product: CC(=S)CC(=N)O
Barrier: 308 ± 2 kJ/mol
Reaction energy: -52 ± 2 kJ/mol

Reactant: C=C1CC(O)NS1
Product: C[C@@]12C[C@@H](O)N1S2
Barrier: 370 ± 2 kJ/mol
Reaction energy: 89 ± 2 kJ/mol


Reactant: CONC1=CC(=C=N)C=C=C1
Product: C=O.N=C=C1C=C=CC(=N)C1
Barrier: 131 ± 3 kJ/mol
Reaction energy: -73 ± 3 kJ/mol

Reactant: CONC1=CC(=C=N)C=C=C1
Product: CO/N=C1\C=C=CC(C=N)=C1
Barrier: 364 ± 4 kJ/mol
Reaction energy: -86 ± 9 kJ/mol

Reactant: CONC1=CC(=C=N)C=C=C1
Product: CO[N-]c1cccc(C#[NH+])c1
Barrier: 399 ± 4 kJ/mol
Reaction energy: -109 ± 9 kJ/mol


Reactant: C=CNOC(F)C=C
Product: C=CC(=O)F.CC=N
Barrier: 114 ± 3 kJ/mol
Reaction energy: -190 ± 2 kJ/mol

Reactant: C=CNOC(F)C=C
Product: C=CC=O.N=CCF
Barrier: 190 ± 2 kJ/mol
Reaction energy: -100 ± 2 kJ/mol

Reactant: C=CNOC(F)C=C
Product: C/C=C/F.C=CN=O
Barrier: 205 ± 3 kJ/mol
Reaction energy: 98 ± 2 kJ/mol

Reactant: C=CNOC(F)C=C
Product: C[C@@H]1CC=NO[C@@H]1F
Barrier: 212 ± 2 kJ/mol
Reaction energy: -136 ± 2 kJ/mol

Reactant: C=CNOC(F)C=C
Product: C=CC(F)O/N=C/C
Barrier: 234 ± 2 kJ/mol
Reaction energy: -60 ± 2 kJ/mol

Reactant: C=CNOC(F)C=C
Product: FC1=CCCCNO1
Barrier: 240 ± 2 kJ/mol
Reaction energy: -60 ± 2 kJ/mol


Reactant: C#C/N=C(C)/C(C)=C\C
Product: C#CN/C(C)=C(/C)C=C
Barrier: 134 ± 3 kJ/mol
Reaction energy: 23 ± 3 kJ/mol

Reactant: C#C/N=C(C)/C(C)=C\C
Product: C=C=NC(=C)/C(C)=C\C
Barrier: 209 ± 3 kJ/mol
Reaction energy: -29 ± 3 kJ/mol

Reactant: C#C/N=C(C)/C(C)=C\C
Product: C#CN1[C@@H](C)[C@]1(C)C=C
Barrier: 273 ± 9 kJ/mol
Reaction energy: 87 ± 3 kJ/mol


Reactant: CCCCOC(=S)C=S
Product: C=CCC.O=C(S)C=S
Barrier: 194 ± 3 kJ/mol
Reaction energy: 77 ± 3 kJ/mol

Reactant: CCCCOC(=S)C=S
Product: CCCC=O.S=C=CS
Barrier: 254 ± 3 kJ/mol
Reaction energy: 98 ± 3 kJ/mol

Reactant: CCCCOC(=S)C=S
Product: CCCCOC(S)=C=S
Barrier: 258 ± 9 kJ/mol
Reaction energy: 92 ± 3 kJ/mol

Reactant: CCCCOC(=S)C=S
Product: CCCC=O.S=CC=S
Barrier: 304 ± 3 kJ/mol
Reaction energy: 82 ± 3 kJ/mol


Reactant: C1[C-]2[S+]3NC123.CPC(O)(O)S
Product: CP[C@@](O)(S)O[C@@]12C[C@@H]1NS2
Barrier: 126 ± 3 kJ/mol
Reaction energy: -271 ± 3 kJ/mol